Calculated reactions (gas phase, no zero-point energy; relative to separate molecules; products apart, ions in contact; closed-shell steps only; machine-learned potential)

reactant: COOCO[C:1](C)=[O:2].[O+](=[CH2:3])[O-:4]
product: COOCO[C:1]1(C)[O:2][CH2:3]O[O:4]1
bonds: formed C1–O4, O2–C3
barrier: 4 ± 1 kcal/mol
reaction energy: -41 ± 1 kcal/mol

reactant: CC(=O)OC[O:3][O:2][CH3:1].[O+](=[CH2:4])[O-:5]
product: CC(=O)OC[O:3][CH2:4]O[OH:5].[CH2:1]=[O:2]
bonds: broken C1–H6, O2–O3; formed O3–C4, H6–O5
barrier: 17 ± 1 kcal/mol
reaction energy: -95 ± 1 kcal/mol

reactant: COO[CH2:1]OC(C)=O.[O+](=[CH2:2])[O-:3]
product: COO[CH:1](OC(C)=O)[CH2:2]O[OH:3]
bonds: broken C1–H4; formed C1–C2, H4–O3
barrier: 33 ± 1 kcal/mol
reaction energy: -52 ± 1 kcal/mol

reactant: C=[C:1]=C1C[CH2:2][C@H:3]2[C@H](OC)[C@@H:4]12
product: C=[CH:1]C1=[CH:4]C(OC)[CH:3]=[CH:2]C1
bonds: broken C2–H5, C3–C4; formed C1–H5
barrier: 66 ± 1 kcal/mol
reaction energy: -26 ± 1 kcal/mol

reactant: C=C=C1CC[C@H]2[C@H:1]([O:2][CH3:3])[C@@H:4]12
product: C=C=C1CC[C@@H]([CH:1]=[O:2])[C@H:4]1[CH3:3]
bonds: broken C1–C4, O2–C3; formed C3–C4
barrier: 66 ± 2 kcal/mol
reaction energy: -27 ± 1 kcal/mol

reactant: C=[C:1]=C1CC[C@H]2[C@H:2](OC)[C@@H:3]12
product: C=[C:1]1C2=[CH:3][C@@H](CC2)[C@@H:2]1OC
bonds: broken C2–C3; formed C1–C2
barrier: 78 ± 2 kcal/mol
reaction energy: 50 ± 2 kcal/mol

reactant: CO[C@H:2]1[C@@H]2CCC(=C=[CH2:1])[C@@H:3]21
product: CO[CH2:2]C1CCC(C#[CH:1])=[CH:3]1
bonds: broken C1–H4, C2–C3; formed C2–H4
barrier: 79 ± 1 kcal/mol
reaction energy: -8 ± 1 kcal/mol

reactant: C=[C:1]=C1CC[C@H]2[C@H:2](OC)[C@@H:3]12
product: C=[CH:1]C1=[CH:3]C([C:2]OC)CC1
bonds: broken C2–C3, C2–H4; formed C1–H4
barrier: 79 ± 2 kcal/mol
reaction energy: 17 ± 1 kcal/mol

reactant: C=[C:1]=[C:2]1CC[C@@H]2[C@H]1[C@H:3]2OC
product: C=[CH:1][C@:2]12CC[C@@H]3[C@H]1[C@@:3]32OC
bonds: broken C3–H4; formed C1–H4, C2–C3
barrier: 81 ± 2 kcal/mol
reaction energy: 8 ± 1 kcal/mol

reactant: CN[C:1]1=C[CH2:2]C1.C[C:3]1=[C:4](O)C1F
product: CN[C@:1]1([C@:4]2(O)[C@@H](F)[C@H:3]2C)C=[CH:2]C1
bonds: broken C2–H5; formed C1–C4, H5–C3
barrier: 37 ± 1 kcal/mol
reaction energy: -30 ± 1 kcal/mol

reactant: C/[C:3](N)=[CH:4]\SN.NC[CH:1](F)C=[O:2]
product: C[C:3](N)([O:2]/C=[C:1](\F)CN)[CH2:4]SN
bonds: broken C1–H5; formed O2–C3, H5–C4
barrier: 34 ± 1 kcal/mol
reaction energy: -8 ± 1 kcal/mol

reactant: C=[O+:2][CH2:1][CH2:3]C
product: C=[O+:2][CH:3](C)[CH3:1]
bonds: broken C1–O2, C3–H4; formed C1–H4, O2–C3
barrier: 24 ± 1 kcal/mol
reaction energy: -6 ± 1 kcal/mol

reactant: [O+]([CH2:1][CH2:3][CH3:4])=[CH2:2]
product: [CH2:3]=[CH2:4].[O+](=[CH2:1])[CH3:2]
bonds: broken C1–C3, C4–H5; formed C2–H5
barrier: 29 ± 1 kcal/mol
reaction energy: 23 ± 1 kcal/mol

reactant: C[CH2:3][CH2:1][O+]=[CH2:2]
product: C[CH2:3]/[CH:1]=[O+]/[CH3:2]
bonds: broken C1–H4, C3–H5; formed C2–H5, C3–H4
barrier: 36 ± 1 kcal/mol
reaction energy: -13 ± 1 kcal/mol

reactant: C(C[CH3:2])[O+]=[CH2:1]
product: C1C[CH2:2][CH:1]=[O+]1.[H:3][H:4]
bonds: broken C1–H3, C2–H4; formed C1–C2, H3–H4
barrier: 45 ± 1 kcal/mol
reaction energy: 4 ± 1 kcal/mol

reactant: CCC/C(=[CH:1]/C)[CH2:2][S:3][CH3:4]
product: CCCC([CH2:1]C)=[CH2:2].[S:3]=[CH2:4]
bonds: broken C2–S3, C4–H5; formed C1–H5
barrier: 44 ± 1 kcal/mol
reaction energy: 27 ± 1 kcal/mol

reactant: CCC/C(=C/[CH3:1])[CH2:2][S:3]C
product: CCCC(C=[CH2:1])=[CH2:2].C[SH:3]
bonds: broken C1–H4, C2–S3; formed S3–H4
barrier: 61 ± 2 kcal/mol
reaction energy: 22 ± 1 kcal/mol

reactant: C/C=C(\CSC)[CH2:1][CH2:2][CH3:3]
product: C/C=C(\CSC)[CH:1]=[CH2:2].[CH4:3]
bonds: broken C1–H4, C2–C3; formed C3–H4
barrier: 98 ± 2 kcal/mol
reaction energy: 18 ± 1 kcal/mol

reactant: CN[C:2](CC(C)(CF)C[OH:3])=[CH2:1]
product: CN[C@@H:2]1C[C@](C)(CF)C[O:3][CH2:1]1
bonds: broken O3–H4; formed C1–O3, C2–H4
barrier: 80 ± 1 kcal/mol
reaction energy: -4 ± 1 kcal/mol

reactant: CN[C:2](CC(C)(CF)C[OH:3])=[CH2:1]
product: CN[C@H:2]1C[C@](C)(CF)C[O:3][CH2:1]1
bonds: broken O3–H4; formed C1–O3, C2–H4
barrier: 86 ± 1 kcal/mol
reaction energy: -5 ± 1 kcal/mol

reactant: C(=[CH2:1])[PH2:2].N=C1C[CH:3]=[N:4]C1
product: N=C1C[CH:3]([CH2:1]C=[PH:2])[NH:4]C1
bonds: broken P2–H5; formed C1–C3, H5–N4
barrier: 22 ± 1 kcal/mol
reaction energy: -18 ± 1 kcal/mol

reactant: N=C1C[CH:3]=N[CH2:4]1.P[CH:2]=[CH2:1]
product: N=C1C[C@H:3]([C@@H:2](P)[CH3:1])N=[CH:4]1
bonds: broken C4–H5; formed C1–H5, C2–C3
barrier: 32 ± 1 kcal/mol
reaction energy: -28 ± 1 kcal/mol

reactant: N=C1C[CH:3]=N[CH2:4]1.P[CH:2]=[CH2:1]
product: N=C1C[C@H:3]([C@H:2](P)[CH3:1])N=[CH:4]1
bonds: broken C4–H5; formed C1–H5, C2–C3
barrier: 33 ± 1 kcal/mol
reaction energy: -29 ± 1 kcal/mol

reactant: C(=[CH2:1])[PH2:2].N=C1C[CH:3]=[N:4]C1
product: N=C1C[CH2:3][N:4]([CH2:1]C=[PH:2])C1
bonds: broken P2–H5; formed C1–N4, H5–C3
barrier: 36 ± 1 kcal/mol
reaction energy: -13 ± 1 kcal/mol

reactant: N=C1C[N:4]=C[CH2:3]1.P[CH:2]=[CH2:1]
product: N=C1C[N:4]([CH:2](P)[CH3:1])C=[CH:3]1
bonds: broken C3–H5; formed C1–H5, C2–N4
barrier: 40 ± 1 kcal/mol
reaction energy: -22 ± 1 kcal/mol

reactant: C1=NCC(=[NH:3])C1.P[CH:2]=[CH2:1]
product: P[CH:2]([CH3:1])/[N:3]=C1\CC=NC1
bonds: broken N3–H4; formed C1–H4, C2–N3
barrier: 53 ± 1 kcal/mol
reaction energy: -22 ± 1 kcal/mol